Calculated reaction energies (gas phase, electronic energies; reactants and products apart; closed-shell steps only; ±0.5 kcal/mol)

C/C(Br)=C(\N)F

| product | reaction energy (kcal/mol) | kind |
|---|---|---|
| CC(Br)=C=N.F | 21 | loss of hydrogen fluoride |
| CC(Br)C(=N)F | -11 | [1,3] hydrogen shift |
| C=C(Br)C(=N)F.[H][H] | 29 | loss of hydrogen |
| C/C(N)=C(/F)Br | 3 |  |
| Br.C=C=C(N)F | 37 | loss of hydrogen bromide |

* * *

CB(C)CCO.N=C/C=C/F

| product | reaction energy (kcal/mol) | kind |
|---|---|---|
| CB(C)CCOC(F)CC=N | -24 | addition |